Loss of methylamine: 8 computed examples (gas phase, no zero-point energy; products apart; closed-shell steps only)

(reaction energy; kJ/mol)
CCC[SiH2]C(C)(C)NC → C=C(C)[SiH2]CCC.CN: 64 ± 3
CNC(O)(C=O)CN → CN.NCC(=O)C=O: 77 ± 2
CN[C@H](C)[C@@]1(C)ON=C[C@@H]1C → C=C[C@@]1(C)ON=C[C@@H]1C.CN: 88 ± 3
CCP(C)[C@H](C)O[C@@H](C)NC → C=COC(C)P(C)CC.CN: 95 ± 3
CCC(NC)/C(Cl)=C/O → CC/C=C(\Cl)C=O.CN: 47 ± 3
C=C=C=C(C)C(C)NC → C=C=C=C(C)C=C.CN: 71 ± 3
NCC1CN1 → C1=NC1.CN: 145 ± 1
CN[C@]1(C)CC[C@@H]1C → C=C1CCC1C.CN: 93 ± 2